Lowest calculated barriers found (gas phase, electronic energies; products apart; closed-shell steps only; from a machine-learned potential)

Start: C#C/C=N\C(C)(CC)SC

| product | barrier (eV) | reaction energy (eV) | kind |
|---|---|---|---|
| C=C1C=NC(CC)(SC)C1 | 3.06 ± 0.09 | -1.74 ± 0.03 |  |
| C[S+]1C2=C[N-]C1(C)CCC2 | 3.36 ± 0.03 | +0.39 ± 0.03 |  |

---

Start: COC(=O)C(=N)CC(C)C

| product | barrier (eV) | reaction energy (eV) | kind |
|---|---|---|---|
| COC1(O)N=C1CC(C)C | 2.77 ± 0.03 | +1.86 ± 0.03 |  |
| C=O.CC(C)CC(N)=C=O | 3.24 ± 0.03 | +1.99 ± 0.03 | loss of formaldehyde |
| CC(C)C.COC(=O)C#N | 4.59 ± 0.03 | +0.71 ± 0.03 |  |